Lowest calculated barriers found (gas phase, electronic energies; relative to separate molecules; products apart, ions in contact; closed-shell steps only)

**COC1(CCl)CCCC1**

| product | barrier (kJ/mol) | reaction energy (kJ/mol) | kind |
|---|---|---|---|
| COC1(Cl)CCCCC1 | 246 ± 3 | -48 ± 3 |  |
| CO.ClCC1=CCCC1 | 276 ± 3 | 62 ± 3 | loss of methanol |
| CO.ClC=C1CCCC1 | 282 ± 3 | 66 ± 3 | loss of methanol |
| CO[C@@]12CC[C@@H](C1)C2.Cl | 356 ± 3 | 104 ± 3 | loss of hydrogen chloride |

**CS[C@]1([C@H](C)O)N[C@H](N)O1**

| product | barrier (kJ/mol) | reaction energy (kJ/mol) | kind |
|---|---|---|---|
| CSC(=O)C(C)O.N=CN | 94 ± 3 | -47 ± 3 | retro-[2+2] cycloaddition |
| CSC(=N)C(C)O.NC=O | 166 ± 3 | -52 ± 3 | retro-[2+2] cycloaddition |
| C=C[C@@]1(SC)N[C@H](N)O1.O | 305 ± 3 | 72 ± 3 | loss of water |

**CC1=C(OC#N)C1=S**

| product | barrier (kJ/mol) | reaction energy (kJ/mol) | kind |
|---|---|---|---|
| CC#CC(=S)N=C=O | 134 ± 3 | -177 ± 2 |  |
| CC1=C(SC#N)C1=O | 135 ± 2 | -103 ± 2 | [1,5] shift of a group |
| CC(=C=S)C(=O)C#N | 219 ± 2 | -212 ± 2 |  |
| C=C1C(S)=C1OC#N | 226 ± 2 | 79 ± 2 | [1,5] hydrogen shift |

**CCOSC(C)=S**

| product | barrier (kJ/mol) | reaction energy (kJ/mol) | kind |
|---|---|---|---|
| CC(=S)S.CC=O | 184 ± 2 | -1 ± 2 | loss of acetaldehyde |
| C=C(S)SOCC | 248 ± 2 | 46 ± 2 | [1,3] hydrogen shift |
| C=C.CC(=S)SO | 263 ± 2 | 60 ± 2 | loss of ethylene |

**C=NC1(C)CC(C)(C)CCN1**

| product | barrier (kJ/mol) | reaction energy (kJ/mol) | kind |
|---|---|---|---|
| C=NCCC(C)(C)CC(C)=N | 356 ± 3 | 45 ± 3 |  |
| C=N/C(C)=N\CCC(C)(C)C | 441 ± 3 | 47 ± 3 |  |

**C/C(O)=C\C=N/CCl**

| product | barrier (kJ/mol) | reaction energy (kJ/mol) | kind |
|---|---|---|---|
| C=N/C=C\C(C)(O)Cl | 128 ± 2 | 0 ± 2 | [1,5] shift of a group |

**ClOOC1N=C[C]O1**

| product | barrier (kJ/mol) | reaction energy (kJ/mol) | kind |
|---|---|---|---|
| O=C=C/N=C/OOCl | 31 ± 2 | -146 ± 2 | ring opening |
| O=C1C=[N+]=CO1.[O-]Cl | 33 ± 2 | -286 ± 9 |  |

**C=C=CC=C=S.NC(F)C=C=O**

| product | barrier (kJ/mol) | reaction energy (kJ/mol) | kind |
|---|---|---|---|
| C=C=C/C=C1/SC(=O)[C@H]1[C@@H](N)F | 79 ± 4 | -181 ± 4 | [2+2] cycloaddition |
| C=C1C=CC(=S)[C@H]([C@@H](N)F)C1=O | 100 ± 4 | -295 ± 4 | [4+2] cycloaddition |
| NC(F)CC(=O)CC#CC=C=S | 174 ± 4 | -119 ± 4 | addition |
| C#C[C@H](C=C=S)[C@H](C=O)[C@H](N)F | 211 ± 4 | -66 ± 4 | addition |

**C=NC(=S)[C@H]1C=C[C@@H]1O**

| product | barrier (kJ/mol) | reaction energy (kJ/mol) | kind |
|---|---|---|---|
| C=NC(=S)/C=C/C=C/O | 84 ± 3 | -82 ± 3 | ring opening |
| O[C@@H]1C=C[C@H]1CN=C=S | 121 ± 3 | -71 ± 3 | [3,3] sigmatropic shift |
| O[C@@H]1[C@H]2[C@@H](CN=C=S)[C@@H]12 | 149 ± 3 | -1 ± 3 |  |
| OC1=C[C@@H]2CNC(=S)[C@H]12 | 196 ± 3 | -155 ± 3 |  |
| CN1C(=S)[C@@H]2C(O)=C[C@@H]21 | 205 ± 3 | -42 ± 3 |  |
| CN=C=S.OC1=CC=C1 | 243 ± 3 | 162 ± 3 |  |
| C=CC(C=O)C(=S)N=C | 322 ± 3 | -61 ± 3 |  |

**C/C(C#N)=N/O.NSC1=NCC1**

| product | barrier (kJ/mol) | reaction energy (kJ/mol) | kind |
|---|---|---|---|
| C/C(=N/O)C(=N)C1(SN)CC=N1 | 184 ± 4 | -19 ± 4 | addition |

**CCSC(C)(O)Br**

| product | barrier (kJ/mol) | reaction energy (kJ/mol) | kind |
|---|---|---|---|
| Br.CCSC(C)=O | 68 ± 2 | -4 ± 2 | loss of hydrogen bromide |
| Br.C=C(O)SCC | 171 ± 2 | 85 ± 2 | loss of hydrogen bromide |
| CC(=O)Br.CCS | 187 ± 2 | 22 ± 2 |  |
| CCC(C)(O)SBr | 193 ± 2 | -8 ± 2 |  |
| C=C(O)Br.CCS | 294 ± 9 | 111 ± 2 |  |

**CC(F)(CN)OO**

| product | barrier (kJ/mol) | reaction energy (kJ/mol) | kind |
|---|---|---|---|
| C=N.CC(=O)F.O | 142 ± 9 | -169 ± 2 |  |